Calculated reactions, lowest barriers found (electronic energies, gas phase; reactants and products apart)

reaction, barrier, reaction energy (kJ/mol)
C#CCC.S>>C=C(S)CC,215 ± 2,-141 ± 2
C#CCC.S>>C#C.CCS,384 ± 8,30 ± 1
C#CCC=C.S>>C=CCC(=C)S,207 ± 2,-143 ± 2
C#CCC=C.S>>C#CCC(C)S,208 ± 2,-97 ± 2
C#CCC=C.S>>CC1C/C1=C/S,219 ± 2,-81 ± 2
C#CCC=C.S>>C#CCCCS,226 ± 2,-93 ± 2
C#COC(F)(F)F.S>>FC(F)(F)O[C]CS,160 ± 3,7 ± 2
C#COC(F)(F)F.S>>C=C(S)OC(F)(F)F,184 ± 2,-192 ± 2
C#COC(F)(F)F.S>>C#CS.OC(F)(F)F,206 ± 2,-82 ± 2
C#COC(F)(F)F.S>>C#COC(F)(F)S.F,369 ± 2,22 ± 2